Isomers, calculated energies in kcal/mol (gas phase, no zero-point energy; best shapes found; ±0.7 kcal/mol)

C/C(N)=C1\S[C@H](C)C[C@]1(C)N < CC(=N)/C(SC(C)C)=C(/C)N < C=CC[C@](C)(N)C(=S)[C@H](C)N
0, 6, 28

---

C=C/C=C1/SC1(F)CC#N < C=CC#CC(F)(S)CC#N < CC=C=C1[C@H](C#N)[C@]1(F)S < C=C=NC(=C=C(F)S)C=C
0, 12, 30, 42